Calculated reactions (gas phase, electronic energies; from a machine-learned potential, ±3 kJ/mol)

C=[C:1](Cl)[C:2](C)(O)/C(C)=C(/C)[OH:3] → C=[CH:1]Cl.CC(/C(C)=[C:2](/C)O)=[O:3] (fragmentation): broken C1-C2, O3-H4; formed C1-H4; barrier 205 kJ/mol

C=C(Cl)[C:1](O)(/C(C)=C(/C)[OH:3])[CH3:2] → C=C(Cl)/[C:1](O)=C(\C)C(C)=[O:3].[CH4:2] (loss of methane): broken C1-C2, O3-H4; formed C2-H4; barrier 289 kJ/mol

C/C(O)=C(\C)C(C)(O)[C:2](=[CH2:1])[Cl:3] → C/C(O)=C(\C)C(C)(O)[C:2]#[CH:1].[ClH:3] (loss of hydrogen chloride): broken C1-H4, C2-Cl3; formed Cl3-H4; barrier 303 kJ/mol

C=C(Cl)[C:1](/C(C)=C(/C)O)([CH3:2])[OH:3] → C=C(Cl)[C:1](/C(C)=C(/C)O)=[CH2:2].[OH2:3] (loss of water): broken C1-O3, C2-H4; formed O3-H4; barrier 306 kJ/mol

C=C(Cl)[C:1](/C(C)=C(/C)O)([CH3:2])[OH:3] → C=C(Cl)[C:1](/C(C)=C(/C)O)=[O:3].[CH4:2] (loss of methane): broken C1-C2, O3-H4; formed C2-H4; barrier 400 kJ/mol